Lowest calculated barriers found (gas phase, no zero-point energy; products apart; closed-shell steps only; ±2 kJ/mol)

reaction, reaction energy, barrier (kJ/mol)
CC1NN1/C(C=N)=C/S>>C=CN/N=C(/C=N)CS  -75  192
CC1NN1/C(C=N)=C/S>>C=CNN/C(C=N)=C/S  -11  288
CC1NN1/C(C=N)=C/S>>CC1=NN1.NC=C=CS  195  301
CC[C@@H]1SNC[C@H]1O>>CCC1=CCNS1.O  48  300
CC[C@@H]1SNC[C@H]1O>>CCCSNCC=O  43  360
CC[C@@H]1SNC[C@H]1O>>CCC(C=O)SNC  31  384
CC=C=C(C)[SiH2]/N=C\O>>C/C=C/C1(C)[SiH2]N1C=O  25  178
CC=C=C(C)[SiH2]/N=C\O>>C#N.C/C=C(/O)C(C)=[SiH2]  199  272
C=CC1(N)OS1>>C=CC(=[NH2+])O[S-]  -28  61
C=CC1(N)OS1>>C=CC(N)=S=O  -58  78
C=CC1(N)OS1>>C=CC(=N)SO  -61  242
NC1C=CC1>>C=C/C=C/N  -67  100
NC1C=CC1>>C=C/C=C\N  -65  165
NC1C=CC1>>C=CCC=N  -51  276
NC1C=CC1>>[NH3+]C1C=C[CH-]1  281  293
NC1C=CC1>>C1C[C@H]2N[C@@H]12  37  337
NC1C=CC1>>C/C=C\C=N  -69  358
NC1C=CC1>>NC1=CC=C1.[H][H]  268  381
FCC1=CC(Br)C1>>C=C(/C=C/Br)CF  -31  144
FCC1=CC(Br)C1>>Br.F/C=C1/C=CC1  92  197
FCC1=CC(Br)C1>>Br.FCC1=CC=C1  237  259
FCC1=CC(Br)C1>>C=C1C=C(Br)C1.F  46  318